Calculated barriers for different R in [R]C=CO with water (addition) (gas phase, electronic energies; relative to separate molecules; closed-shell steps only; lowest routes found; from a machine-learned potential)

R = aminomethyl: NC/C=C/O.O → NCC(O)CO

| R | barrier (kJ/mol) | reaction energy (kJ/mol) |
|---|---|---|
| methylsulfonyl | 299 ± 2 | -44 ± 2 |
| propynyl | 284 ± 1 | -29 ± 1 |
| dimethylphosphino | 275 ± 2 | -25 ± 2 |
| trifluoromethoxy | 255 ± 3 | -90 ± 3 |
| aminomethyl | 263 ± 2 | -57 ± 2 |
| H | 280 ± 1 | -37 ± 1 |
| acetamido | 237 ± 2 | -83 ± 2 |